Computed reactions and their energies (electronic energies, gas phase; products apart; closed-shell steps only)

C=C(/C(O)=C/C)C(C)(S)C=S

| product | reaction energy (kcal/mol) | kind |
|---|---|---|
| C=C1/C(=C/C)O[C@H](S)[C@]1(C)S | -12.3 ± 0.8 |  |
| C=C1C(=O)[C@H](C)SC[C@]1(C)S | -28.5 ± 0.8 |  |
| C=C1[C@](C)(C=S)S[C@]1(O)CC | -6.7 ± 0.8 |  |
| C=C(C(C)=[SH+])/C([O-])=C/C.C=S | 59.7 ± 2.1 |  |

OC(F)(C=S)NNS

| product | reaction energy (kcal/mol) | kind |
|---|---|---|
| F.O=C(C=S)NNS | -4.0 ± 0.6 | loss of hydrogen fluoride |
| O[C@]1(F)NNS[C@H]1S | -18.6 ± 0.6 |  |
| N=NC(O)(F)C=S.S | 10.3 ± 0.6 | loss of hydrogen sulfide |
| F[C@]1(NNS)O[C@H]1S | 15.4 ± 0.6 |  |

CCC(/C=C/CN)CF

| product | reaction energy (kcal/mol) | kind |
|---|---|---|
| C=C.NCC/C=C\CF | 28.1 ± 0.6 | loss of ethylene |